[R]C1OC1SC: calculated barriers against R (gas phase, no zero-point energy; lowest routes found)

R = 2-oxopropyl: CS[C@H]1O[C@H]1CC(C)=O → CSCC(=O)CC(C)=O

barrier, eV
CS[C@H]1O[C@H]1S → CSCC(=O)S: 1.91 ± 0.02
CS[C@H]1O[C@H]1CCl → CSCC(=O)CCl: 2.09 ± 0.02
CS[C@H]1O[C@H]1CC(C)=O → CSCC(=O)CC(C)=O: 2.16 ± 0.09
CS[C@H]1O[C@H]1C1CCC1 → CSCC(=O)C1CCC1: 2.18 ± 0.09
CSC1CO1 → CSCC=O: 2.18 ± 0.09
CS[C@H]1O[C@H]1C1CC1 → CSCC(=O)C1CC1: 2.20 ± 0.09